Easiest reactions found, calculated (gas phase, electronic energies; relative to separate molecules; machine-learned potential, ±1 kcal/mol)

{"reactant": "Clc1cccnc1.O=c1[nH][nH]nc1Cl", "reactions_kcal_mol": [{"product": "ClC1=CC(Oc2[nH]nnc2Cl)C=NC1", "barrier": 35.2, "reaction_energy": 14.5, "type": "addition"}, {"product": "O=C1NN=N[C@]1(Cl)[C@H]1C=NC=C(Cl)C1", "barrier": 38.3, "reaction_energy": 4.4, "type": "addition"}, {"product": "O=C1NNN2[C@H]3N=C[C@H](C=C3Cl)[C@]12Cl", "barrier": 40.7, "reaction_energy": 13.2, "type": "[4+2] cycloaddition"}, {"product": "Clc1n[nH]nc1O[C@H]1N=CC=C[C@@H]1Cl", "barrier": 44.7, "reaction_energy": 5.6, "type": "addition"}]}